Calculated reaction energies (electronic energies, gas phase; relative to separate molecules; products apart, ions in contact; closed-shell steps only; machine-learned potential)

CC1(O)CCSC=N1
1. CC(=O)CCSC=N; energy change 7.5 ± 0.6 kcal/mol
2. C/C(O)=N/C=S.C=C; energy change 30.1 ± 0.6 kcal/mol
3. C/C(O)=N\C=S.C=C; energy change 33.5 ± 0.6 kcal/mol
4. CC1=NC(O)SCC1; energy change 5.9 ± 0.6 kcal/mol
5. C=C1CCSC=N1.O; energy change 16.9 ± 0.6 kcal/mol
6. C=CC(C)(O)/N=C\S; energy change 25.4 ± 0.6 kcal/mol
7. CCS/C=N\C(C)=O; energy change 6.8 ± 0.6 kcal/mol
8. C=CC(C)(O)NC=S; energy change 13.0 ± 0.6 kcal/mol
9. C.O=C1CCSC=N1; energy change 9.1 ± 0.6 kcal/mol

---

C=C1CSC=CC1N
1. C=C1C[C@@H](C=S)[C@@H]1N; energy change 22.2 ± 0.6 kcal/mol
2. C=C=C.N/C=C\C=S; energy change 38.3 ± 0.6 kcal/mol
3. N[C@@H]1[C@@H]2[C@@H]3C[C@@]21CS3; energy change 51.9 ± 0.6 kcal/mol
4. N[C@@H]1[C@H]2[C@H]3C[C@]21CS3; energy change 52.1 ± 0.6 kcal/mol
5. C=C1CSC[C@@H]2N[C@H]12; energy change 12.3 ± 0.6 kcal/mol
6. C=C(C)/C(N)=C\C=S; energy change 3.8 ± 0.6 kcal/mol

---

CN[C@@H]1O[C@H]1CCO
1. C/N=C/C(O)CCO; energy change -15.0 ± 0.6 kcal/mol
2. C/N=C/OCCCO; energy change -13.8 ± 0.6 kcal/mol

---

C=CO/C=N/C.OC1CC1=S
1. C=CO[C@@H](NC)SC1=C[C@@H]1O; energy change -3.3 ± 0.8 kcal/mol
2. C=CO[C@@H](NC)O[C@H]1CC1=S; energy change -11.4 ± 0.8 kcal/mol
3. C/N=C/OCCSC1=CC1O; energy change -17.5 ± 0.8 kcal/mol
4. C/N=C/OCCSC1=C(O)C1; energy change -12.2 ± 0.8 kcal/mol
5. C=COCN(C)SC1=C(O)C1; energy change 9.5 ± 0.8 kcal/mol

---

C#C[C@@H](NN)[C@H](C)NCN
1. C#C[C@@H](NN)[C@H](C)N=C.N; energy change 12.1 ± 0.7 kcal/mol
2. C#C.CC(/C=N/N)NCN; energy change 13.6 ± 0.7 kcal/mol
3. C[C@@H]1NCNC=C[C@H]1NN; energy change -29.9 ± 0.7 kcal/mol

---

CC(O)(F)P.CCC#CPS
1. CC/C(=C\PS)PC(C)(O)F; energy change -35.1 ± 0.8 kcal/mol
2. CC/C(=C\PS)OC(C)(F)P; energy change -24.2 ± 0.8 kcal/mol

---

C[SiH](O)SN
1. C[SiH](O)[NH2+][S-]; energy change 10.6 ± 0.4 kcal/mol
2. C[SiH]([O-])[SH+]N; energy change 37.0 ± 0.3 kcal/mol
3. C[SiH]1NS1.O; energy change 45.2 ± 0.4 kcal/mol
4. C[Si]1(O)NS1.[H][H]; energy change 22.1 ± 0.3 kcal/mol
5. CS[SiH](N)O; energy change -27.2 ± 0.3 kcal/mol
6. C[SiH]1OS1.N; energy change 42.9 ± 0.4 kcal/mol

---

C/C(O)=[O+]/CCCl
1. C=CCl.CC(O)=[OH+]; energy change 12.4 ± 0.5 kcal/mol

---

CC(=O)OC(F)Br
1. CC(=O)Br.O=CF; energy change 5.2 ± 0.5 kcal/mol
2. CC(=O)F.O=CBr; energy change 5.8 ± 0.5 kcal/mol
3. C=C=O.F.O=CBr; energy change 37.5 ± 0.5 kcal/mol
4. C=C(O)OC(F)Br; energy change 25.7 ± 0.5 kcal/mol

---

C=C(O)CN=O.CCC(=S)BS
1. CCC(S)(BS)C/C(O)=C/N=O; energy change -23.8 ± 0.8 kcal/mol
2. C=C(O)C[NH+]([O-])SBC(=S)CC; energy change 3.0 ± 0.8 kcal/mol
3. C=C(O)/C=N/OSC(BS)CC; energy change -21.4 ± 0.8 kcal/mol

---

C=C/N=C(/C)CCN
1. C/C=N\C(C)=C\CN; energy change 1.3 ± 0.6 kcal/mol
2. CC1=NCCC(N)C1; energy change -22.1 ± 0.6 kcal/mol

---

C[C@@H]1ONP[C@@H]1C
1. C[C@H](O)[C@@H](C)P=N; energy change -27.6 ± 0.5 kcal/mol
2. C=CC(C)PNO; energy change 16.2 ± 0.5 kcal/mol